Calculated reactions, lowest barriers found (gas phase, no zero-point energy; products apart; ±3 kJ/mol)

# CC(N)=C=C(C)/N=C\O
* CC(/C=C(\C)N)=N/C=O, ΔE = -91 kJ/mol, barrier 44 kJ/mol
* CC1=C=C(C)[NH2+]C(O)[N-]1, ΔE = 145 kJ/mol, barrier 206 kJ/mol

* * *

# CC1=C2OCC(C)N1O2
* CC1=NC(C)COC1=O, ΔE = -569 kJ/mol, barrier 15 kJ/mol
* C=CC.CC1=NOC1=O, ΔE = -264 kJ/mol, barrier 49 kJ/mol

* * *

# CNN1C(=C=O)CC[SiH]1S
* C=N.O=CC1=N[SiH](S)CC1, ΔE = -64 kJ/mol, barrier 140 kJ/mol
* C/N=[N+]1\C(=C\[O-])CC[SiH]1S, ΔE = -10 kJ/mol, barrier 149 kJ/mol
* C/N=N/[SiH](S)CCC#CO, ΔE = 141 kJ/mol, barrier 186 kJ/mol

* * *

# FC1=CC(F)ON=C1S
* FC1=CC(F)ONC1=S, ΔE = -3 kJ/mol, barrier 135 kJ/mol
* FC1=CC(F)=C(S)NO1, ΔE = 66 kJ/mol, barrier 234 kJ/mol
* FC1=C[C@@]2(F)[C@H](S)N2O1, ΔE = 112 kJ/mol, barrier 255 kJ/mol
* O=C(F)CC1(F)N=C1S, ΔE = -103 kJ/mol, barrier 313 kJ/mol

* * *

# NOC(=O)/N=C(\Cl)N=O
* O=NC1(Cl)N=C([O-])O[NH2+]1, ΔE = 32 kJ/mol, barrier 78 kJ/mol

* * *

# C=CC[C@@]1(C)[C@H]2C(=C)N21
* C=C=N/C=C(/C)CC=C, ΔE = -117 kJ/mol, barrier 122 kJ/mol
* C=C/C=C(/C)C1N=C1C, ΔE = -103 kJ/mol, barrier 166 kJ/mol
* C=C/C=C(\C)C1N=C1C, ΔE = -101 kJ/mol, barrier 170 kJ/mol
* C=CCC(=C)C1NC1=C, ΔE = -38 kJ/mol, barrier 298 kJ/mol